Calculated reactions and barriers (gas phase, no zero-point energy; reactants and products apart; closed-shell steps only; from a machine-learned potential)

reactant: C(c1cccc([CH:3]=[CH2:4])[cH:1]1)=[CH2:2]
product: C1=CC2=C[CH2:2][CH2:4][C@@H:3]3C(=C1)[C@H:1]23
bonds: formed C1–C3, C2–C4
barrier: 3.94 ± 0.02 eV
reaction energy: 2.32 ± 0.02 eV

reactant: ClC1N=C[C:4]1=[O:3].ON[C:2]#C[OH:1]
product: ON[C:2](=C=[O:1])[C@:4]1([OH:3])C=N[C@H]1Cl
bonds: broken O1–H5; formed C2–C4, H5–O3
barrier: 0.15 ± 0.03 eV
reaction energy: -2.18 ± 0.03 eV

reactant: ClC1N=C[C:4]1=[O:3].O[C:1]#C[NH:2]O
product: O[C:1](=C=[N:2]O)[C@:4]1([OH:3])C=N[C@H]1Cl
bonds: broken N2–H5; formed C1–C4, H5–O3
barrier: 0.38 ± 0.03 eV
reaction energy: -1.76 ± 0.03 eV

reactant: O=C1[CH:3]=N[CH:4]1Cl.ON[C:2]#[C:1]O
product: O=C1[CH:3](/[C:2](NO)=[CH:1]/O)N=[C:4]1Cl
bonds: broken C4–H5; formed C1–H5, C2–C3
barrier: 1.33 ± 0.03 eV
reaction energy: -2.68 ± 0.03 eV

reactant: ClC1N=C[C:3]1=[O:2].OC#C[NH:1]O
product: OC#C[N:1](O)[C@:3]1([OH:2])C=N[C@H]1Cl
bonds: broken N1–H4; formed N1–C3, H4–O2
barrier: 1.45 ± 0.03 eV
reaction energy: -0.65 ± 0.03 eV

reactant: CN(C)[CH:1]([CH2:2][F:3])[O:4]N
product: CN(C)[CH:1]([CH2:2][O:4]N)[F:3]
bonds: broken C1–O4, C2–F3; formed C1–F3, C2–O4
barrier: 2.21 ± 0.02 eV
reaction energy: -0.17 ± 0.02 eV

reactant: CN(C)[CH:1]([CH2:2]F)[O:3]N
product: CN(C)/[CH:1]=[CH:2]\F.N[OH:3]
bonds: broken C1–O3, C2–H4; formed O3–H4
barrier: 2.45 ± 0.02 eV
reaction energy: 0.83 ± 0.02 eV

reactant: C[N:1](C)[CH:2](CF)[O:3][NH2:4]
product: C[N:1](C)[NH2:4].FC[CH:2]=[O:3]
bonds: broken N1–C2, O3–N4; formed N1–N4
barrier: 2.50 ± 0.09 eV
reaction energy: -0.08 ± 0.02 eV

reactant: CN(C)[CH:1](ON)[CH2:2][F:3]
product: CN(C)[C:1](ON)=[CH2:2].[FH:3]
bonds: broken C1–H4, C2–F3; formed F3–H4
barrier: 2.95 ± 0.03 eV
reaction energy: 0.33 ± 0.02 eV

reactant: C[N:1](C)C(ON)[CH2:2]F
product: C[NH+:1](C)C(ON)[CH-:2]F
bonds: broken C2–H3; formed N1–H3
barrier: 2.99 ± 0.02 eV
reaction energy: 2.80 ± 0.02 eV

reactant: C[CH:1]1/C(=N/N)C[O:3][CH2:2]1
product: C[C:1](/C(C[OH:3])=N/N)=[CH2:2]
bonds: broken C1–H4, C2–O3; formed O3–H4
barrier: 3.45 ± 0.03 eV
reaction energy: 0.21 ± 0.02 eV

reactant: C[CH:1]1COC/C1=[N:2]\N
product: C[C:1]1=C([NH:2]N)COC1
bonds: broken C1–H3; formed N2–H3
barrier: 3.51 ± 0.03 eV
reaction energy: 0.44 ± 0.02 eV

reactant: CC1CO[CH2:1]/[C:2]1=[N:3]\[NH2:4]
product: CC(CO[CH2:1][NH2:4])[C:2]#[N:3]
bonds: broken C1–C2, N3–N4; formed C1–N4
barrier: 3.52 ± 0.09 eV
reaction energy: -0.87 ± 0.02 eV

reactant: CC1/C(=N/N)[CH2:3][O:2][CH2:1]1
product: CC(/C(=N/N)[CH:3]=[O:2])[CH3:1]
bonds: broken C1–O2, C3–H4; formed C1–H4
barrier: 3.85 ± 0.09 eV
reaction energy: -0.22 ± 0.02 eV

reactant: C[C@H]1OC[C@H]1[SH:3].SSC/N=[CH:1]\[Br:2]
product: C[C@H]1OC[C@H]1[S:3]/[CH:1]=N\CSS.[BrH:2]
bonds: broken C1–Br2, S3–H4; formed C1–S3, Br2–H4
barrier: 1.29 ± 0.04 eV
reaction energy: -0.11 ± 0.04 eV

reactant: C[C@H]1OC[C@H]1[SH:3].SSC/[N:1]=[CH:2]\Br
product: C[C@H]1OC[C@H]1[S:3][C@H:2](Br)[NH:1]CSS
bonds: broken S3–H4; formed N1–H4, C2–S3
barrier: 1.35 ± 0.04 eV
reaction energy: -0.78 ± 0.04 eV

reactant: C[O:1][CH:2](CN)[CH2:3]CCCN
product: C[OH:1].NCCC/[CH:3]=[CH:2]/CN
bonds: broken O1–C2, C3–H4; formed O1–H4
barrier: 3.08 ± 0.03 eV
reaction energy: 0.74 ± 0.03 eV

reactant: COC(CN)CC[CH2:1][CH2:2][NH2:3]
product: COC(CN)CC[CH:1]=[CH2:2].[NH3:3]
bonds: broken C1–H4, C2–N3; formed N3–H4
barrier: 3.23 ± 0.03 eV
reaction energy: 0.58 ± 0.03 eV

reactant: Brc1c[cH:3]o[cH:4]1.O=NC1C[C:2]1=[CH2:1]
product: O=N[C@H]1C[C@@:2]12[CH2:1][C@@H:4]1O[C@H:3]2C=C1Br
bonds: formed C1–C4, C2–C3
barrier: 0.80 ± 0.04 eV
reaction energy: -1.15 ± 0.04 eV

reactant: Brc1co[cH:4][cH:3]1.C=C1C[CH:1]1N=[O:2]
product: C=C1C/[C:1]1=N/[O:2][CH:3]1C(Br)=CO[CH2:4]1
bonds: broken C1–H5; formed O2–C3, H5–C4
barrier: 1.97 ± 0.04 eV
reaction energy: -0.14 ± 0.04 eV

reactant: Br[c:3]1cco[cH:4]1.O=NC1C(=[CH2:1])[CH2:2]1
product: O=N[C@@H]1C([CH2:1][C@:3]2(Br)C=CO[CH2:4]2)=[CH:2]1
bonds: broken C2–H5; formed C1–C3, H5–C4
barrier: 2.27 ± 0.04 eV
reaction energy: -0.21 ± 0.04 eV

reactant: Brc1c[cH:2]o[cH:3]1.C=C1C(N=O)[CH2:1]1
product: C=C1[C@@H](N=O)[C@@H:1]1[C@@H:3]1O[CH2:2]C=C1Br
bonds: broken C1–H4; formed C1–C3, H4–C2
barrier: 2.60 ± 0.04 eV
reaction energy: -0.35 ± 0.04 eV

reactant: Brc1c[cH:2]o[cH:3]1.C=C1C(N=O)[CH2:1]1
product: C=C1[C@@H](N=O)[C@@H:1]1[C@@H:2]1C=C(Br)[CH2:3]O1
bonds: broken C1–H4; formed C1–C2, H4–C3
barrier: 2.63 ± 0.04 eV
reaction energy: -0.32 ± 0.04 eV

reactant: C/N=[C:1]1/C(=S)[O:4][C:3](=S)[S:2]1
product: C[N+]#[C:1]C([S-])=[O:4].S=[C:3]=[S:2]
bonds: broken C1–S2, C3–O4
barrier: 1.61 ± 0.03 eV
reaction energy: 0.95 ± 0.03 eV

reactant: S=C1O[C:3](=S)[S:2]/C1=N\[CH3:1]
product: S=C(O[CH:3]=S)C(N=[CH2:1])=[S:2]
bonds: broken C1–H4, S2–C3; formed C3–H4
barrier: 4.07 ± 0.03 eV
reaction energy: 1.22 ± 0.03 eV